Computed reactions, easiest found (electronic energies, gas phase; products apart; closed-shell steps only; from a machine-learned potential)

# CCC(C)N(O)C(=S)PC

| product | barrier (kJ/mol) | reaction energy (kJ/mol) |
|---|---|---|
| CCC(C)N(O)/C(S)=P\C | 178 ± 3 | +88 ± 3 |
| C=CCC.CP/C(S)=N\O | 221 ± 3 | +129 ± 3 |
| C/C=C/C.CP/C(S)=N\O | 224 ± 3 | +119 ± 3 |
| CCC(C)N1S/C1=P\C.O | 235 ± 3 | +48 ± 3 |
| C/C=C/C.CPC(=S)NO | 315 ± 3 | +95 ± 3 |

* * *

# CP(C)(=O)CC1CO1

| product | barrier (kJ/mol) | reaction energy (kJ/mol) |
|---|---|---|
| CP(C)(O)=CC1CO1 | 233 ± 2 | +139 ± 2 |
| CP(C)(=O)/C=C\CO | 243 ± 2 | -33 ± 2 |
| C=P(C)(O)CC1CO1 | 245 ± 2 | +156 ± 2 |
| CP(C)(=O)CCC=O | 257 ± 9 | -94 ± 2 |
| CC(=O)CP(C)(C)=O | 258 ± 9 | -127 ± 2 |
| CP1(C)(O)CC2OC21 | 260 ± 2 | +204 ± 2 |
| CP1(C)(O)CC12CO2 | 300 ± 2 | +261 ± 2 |